Lowest calculated barriers found (gas phase, electronic energies; reactants and products apart; ±0.7 kcal/mol)

{"reactant": "CCCOP(=O)(O)O", "reactions_kcal_mol": [{"product": "CCC[OH+]P(=O)([O-])O", "barrier": 42, "reaction_energy": 30, "type": "[1,3] hydrogen shift"}, {"product": "CCCOP(=O)([O-])[OH2+]", "barrier": 46, "reaction_energy": 32, "type": "[1,3] hydrogen shift"}, {"product": "C=CC.O=P(O)(O)O", "barrier": 47, "reaction_energy": 15, "type": "loss of propene"}, {"product": "OP1(O)(O)CCCO1", "barrier": 68, "reaction_energy": 24}, {"product": "CCC1OP1(O)(O)O", "barrier": 68, "reaction_energy": 44}]}
{"reactant": "N#CCCOP(=O)(O)O", "reactions_kcal_mol": [{"product": "C=CC#N.O=P(O)(O)O", "barrier": 44, "reaction_energy": 16}, {"product": "N#CCC[OH+]P(=O)([O-])O", "barrier": 46, "reaction_energy": 32, "type": "[1,3] hydrogen shift"}, {"product": "N#CCC1OP1(O)(O)O", "barrier": 68, "reaction_energy": 46}, {"product": "O=C1CCOP(O)(O)=N1", "barrier": 73, "reaction_energy": 18}]}
{"reactant": "C=CC=C.COP(=O)(O)O", "reactions_kcal_mol": [{"product": "C=CC(C)OP(=O)(O)OC", "barrier": 29, "reaction_energy": -13, "type": "addition"}, {"product": "C/C=C\\COP(=O)(O)OC", "barrier": 33, "reaction_energy": -11, "type": "addition"}, {"product": "COP1(O)(O)CC=CCO1", "barrier": 56, "reaction_energy": 20, "type": "[4+2] cycloaddition"}, {"product": "C=C=CCO[PH](O)(O)OC", "barrier": 92, "reaction_energy": 56, "type": "addition"}]}
{"reactant": "C=C/C=C/OC.COP(=O)(O)O", "reactions_kcal_mol": [{"product": "CO/C=C/CCOP(=O)(O)OC", "barrier": 39, "reaction_energy": -10, "type": "addition"}, {"product": "C=C=CC(OC)P(O)(O)(O)OC", "barrier": 74, "reaction_energy": 44, "type": "addition"}]}
{"reactant": "C=C/C=C\\OC.CC#CCOP(=O)(O)O", "reactions_kcal_mol": [{"product": "CC#CCOP(=O)(O)OCC/C=C\\OC", "barrier": 35, "reaction_energy": -10, "type": "addition"}, {"product": "C=CC(COC)OP(=O)(O)OCC#CC", "barrier": 41, "reaction_energy": -12, "type": "addition"}]}
{"reactant": "C=C/C=C/OC.O=P(O)(O)OCS", "reactions_kcal_mol": [{"product": "COC1C=CCP(O)(O)(OCS)O1", "barrier": 42, "reaction_energy": 17, "type": "[4+2] cycloaddition"}, {"product": "CO/C=C/C=C/P(O)(O)(O)OCS", "barrier": 69, "reaction_energy": 20, "type": "addition"}]}
{"reactant": "C=CN(C)C.COP(=O)(O)O", "reactions_kcal_mol": [{"product": "COP(=O)(O)OC(C)N(C)C", "barrier": 3, "reaction_energy": -18, "type": "addition"}, {"product": "COP(=O)(O)OCCN(C)C", "barrier": 40, "reaction_energy": -7, "type": "addition"}]}
{"reactant": "CC(=O)O.O=P(O)(O)OCCCl", "reactions_kcal_mol": [{"product": "CC(O)(O)OP(=O)(O)OCCCl", "barrier": 8, "reaction_energy": 1, "type": "addition"}]}
{"reactant": "CC(=O)O.O=P(O)(O)OCCO", "reactions_kcal_mol": [{"product": "CC(O)(O)OP(=O)(O)OCCO", "barrier": 13, "reaction_energy": 3, "type": "addition"}, {"product": "CC(=O)OP(=O)(O)OCCO.O", "barrier": 38, "reaction_energy": 7}]}
{"reactant": "COP(=O)(O)O.N", "reactions_kcal_mol": [{"product": "COP(N)(O)(O)O", "barrier": 35, "reaction_energy": 15, "type": "addition"}]}
{"reactant": "C=CCCOP(=O)(O)O.N", "reactions_kcal_mol": [{"product": "N.O=P1(O)OCCCCO1", "barrier": 36, "reaction_energy": -9}, {"product": "CC(N)CCOP(=O)(O)O", "barrier": 54, "reaction_energy": -18, "type": "addition"}, {"product": "NCCCCOP(=O)(O)O", "barrier": 58, "reaction_energy": -18, "type": "addition"}]}
{"reactant": "C1=CCC=C1.O=[N+]([O-])COP(=O)(O)O", "reactions_kcal_mol": [{"product": "O=P(O)(O)OCN1O[C@@H]2C=CC[C@@H]2O1", "barrier": 28, "reaction_energy": -6, "type": "[3+2] cycloaddition"}]}